Calculated reactions, lowest barriers found (electronic energies, gas phase; from a machine-learned potential, ±0.6 kcal/mol)

reaction, reaction energy, barrier (kcal/mol)
C=C(N)/N=C(/F)CC -> C/C=C(F)\N=C(/C)N | -3.3 | 38.1
C=C(N)/N=C(/F)CC -> C/C=C(F)/N=C(\C)N | -3.1 | 50.8